Isomers, calculated energies in kcal/mol (electronic energies, gas phase; best shapes found; machine-learned potential, ±0.6 kcal/mol)

C=C(CC)C1SC1(C)C  0.0
CCC(=CC(C)=S)CC  1.4
C=C(CC)C(S)=C(C)C  2.8
C=C(CC)[C@H]1SC[C@@H]1C  4.3
C=C(C)S/C=C(/C)CC  5.0
C=C(C)S/C=C(\C)CC  5.1

C=C(F)/C(=C/C)CO  0.0
C=C(F)/C(=C\C)CO  1.1
CC1CC(F)=C1CO  7.6

C/N=C/N(C)N  0.0
CN(C)/C=N/N  0.4
CN(C)CN=N  11.4
CN(C)/[C-]=N/[NH3+]  46.5

CS(=O)(=O)OCCC=O  0.0
CS(=O)(=O)OC/C=C\O  5.8
CS(=O)(=O)OC/C=C/O  9.0
C=S(=O)(O)OCCC=O  48.8

C=C(C)C(=C=O)PC  0.0
C=PC(=C=O)C(C)C  2.8
C=C(C)/C(C=O)=P/C  5.1
CP1C(=C=O)C1(C)C  6.5
CC(C)=C1C(=O)P1C  15.0

CC1C=NCC1  0.0
C=CN/C=C\C  17.9
C=C/N=C\CC  19.1
C/C=C\N1CC1  35.8